Computed reactions, easiest found (gas phase, no zero-point energy; reactants and products apart; closed-shell steps only)

Reactant: P[C@@]1(Cl)OC[C@@H](Cl)S1
Product: Cl.P=C1OCC(Cl)S1
Barrier: 29 ± 1 kcal/mol
Reaction energy: 10 ± 1 kcal/mol

Reactant: P[C@@]1(Cl)OC[C@@H](Cl)S1
Product: Cl.PC1(Cl)OC=CS1
Barrier: 51 ± 1 kcal/mol
Reaction energy: 15 ± 1 kcal/mol

Reactant: P[C@@]1(Cl)OC[C@@H](Cl)S1
Product: P=C(Cl)OCC(S)Cl
Barrier: 55 ± 1 kcal/mol
Reaction energy: 16 ± 1 kcal/mol

Reactant: P[C@@]1(Cl)OC[C@@H](Cl)S1
Product: Cl[C@@H]1OC[C@@H](Cl)SP1
Barrier: 57 ± 1 kcal/mol
Reaction energy: -12 ± 1 kcal/mol

Reactant: P[C@@]1(Cl)OC[C@@H](Cl)S1
Product: OCC(Cl)SC(=P)Cl
Barrier: 61 ± 1 kcal/mol
Reaction energy: 11 ± 1 kcal/mol


Reactant: C[C@@H](OON=N)[C@@H](N)OCl
Product: C[C@@H]([OH+][O-])[C@@H](N)OCl.N#N
Barrier: 3 ± 1 kcal/mol
Reaction energy: -23 ± 1 kcal/mol

Reactant: C[C@@H](OON=N)[C@@H](N)OCl
Product: C[C@@H](OO)[C@@H](N)OCl.N#N
Barrier: 21 ± 1 kcal/mol
Reaction energy: -63 ± 1 kcal/mol

Reactant: C[C@@H](OON=N)[C@@H](N)OCl
Product: CC(=O)C(N)OCl.NN=O
Barrier: 37 ± 1 kcal/mol
Reaction energy: -47 ± 1 kcal/mol

Reactant: C[C@@H](OON=N)[C@@H](N)OCl
Product: CC(C=N)OON=N.OCl
Barrier: 49 ± 1 kcal/mol
Reaction energy: 22 ± 1 kcal/mol


Reactant: C=NC(C)(F)OCOC
Product: C/N=C(/C)F.COC=O
Barrier: 43 ± 1 kcal/mol
Reaction energy: -8 ± 1 kcal/mol

Reactant: C=NC(C)(F)OCOC
Product: [CH]NC(C)(F)OCOC
Barrier: 89 ± 1 kcal/mol
Reaction energy: 39 ± 1 kcal/mol


Reactant: CC1(C)BCC(=O)C=C1CCl
Product: CB1C(=O)C=C(CCl)C1(C)C
Barrier: 49 ± 1 kcal/mol
Reaction energy: 1 ± 1 kcal/mol

Reactant: CC1(C)BCC(=O)C=C1CCl
Product: CC1(C)BC=C(O)C=C1CCl
Barrier: 56 ± 1 kcal/mol
Reaction energy: -3 ± 1 kcal/mol

Reactant: CC1(C)BCC(=O)C=C1CCl
Product: CC1(C)BCC(O)=C=C1CCl
Barrier: 71 ± 1 kcal/mol
Reaction energy: 44 ± 1 kcal/mol

Reactant: CC1(C)BCC(=O)C=C1CCl
Product: CC1(C)C(CCl)=CC23C[B-]21[OH+]3
Barrier: 77 ± 1 kcal/mol
Reaction energy: 57 ± 1 kcal/mol


Reactant: O=C1C=CC([O-])(O)C=C1OC(F)(F)F
Product: O=C1C=CC([O-])=C(OC(F)(F)F)C1O
Barrier: 14 ± 1 kcal/mol
Reaction energy: -2 ± 1 kcal/mol

Reactant: O=C1C=CC([O-])(O)C=C1OC(F)(F)F
Product: O=C1C=C(OC(F)(F)F)C([O-])=CC1O
Barrier: 14 ± 1 kcal/mol
Reaction energy: -2 ± 1 kcal/mol

Reactant: O=C1C=CC([O-])(O)C=C1OC(F)(F)F
Product: O=C1C=CC([O-])(O)C(OC(F)(F)F)=C1
Barrier: 25 ± 1 kcal/mol
Reaction energy: 0 ± 1 kcal/mol


Reactant: CC[C@@H](C)[Si@H](S)OC
Product: CCCC.CO[SiH]=S
Barrier: 52 ± 1 kcal/mol
Reaction energy: 19 ± 1 kcal/mol

Reactant: CC[C@@H](C)[Si@H](S)OC
Product: C=O.CCC(C)[SiH2]S
Barrier: 77 ± 1 kcal/mol
Reaction energy: 52 ± 1 kcal/mol

Reactant: CC[C@@H](C)[Si@H](S)OC
Product: C.CCC(C)[Si](=O)S
Barrier: 85 ± 1 kcal/mol
Reaction energy: 12 ± 1 kcal/mol

Reactant: CC[C@@H](C)[Si@H](S)OC
Product: CC[C@@H](C)[Si@@]1(S)CO1.[H][H]
Barrier: 87 ± 1 kcal/mol
Reaction energy: 47 ± 1 kcal/mol

Reactant: CC[C@@H](C)[Si@H](S)OC
Product: C.C=CCC.O=[SiH]S
Barrier: 94 ± 1 kcal/mol
Reaction energy: 55 ± 1 kcal/mol


Reactant: C=C1SC1C(C)=O
Product: CC(=O)C1CC1=S
Barrier: 38 ± 2 kcal/mol
Reaction energy: 9 ± 1 kcal/mol

Reactant: C=C1SC1C(C)=O
Product: C=C=CSC(C)=O
Barrier: 60 ± 2 kcal/mol
Reaction energy: 3 ± 1 kcal/mol

Reactant: C=C1SC1C(C)=O
Product: C=C1S/C1=C(\C)O
Barrier: 66 ± 1 kcal/mol
Reaction energy: 18 ± 1 kcal/mol

Reactant: C=C1SC1C(C)=O
Product: C#CS/C=C(\C)O
Barrier: 69 ± 1 kcal/mol
Reaction energy: 23 ± 1 kcal/mol

Reactant: C=C1SC1C(C)=O
Product: C=C(O)C1SC1=C
Barrier: 70 ± 1 kcal/mol
Reaction energy: 10 ± 1 kcal/mol

Reactant: C=C1SC1C(C)=O
Product: C#CC(S)C(C)=O
Barrier: 73 ± 1 kcal/mol
Reaction energy: 13 ± 1 kcal/mol


Reactant: C=C(S)C(N)S.OC1=CCNO1
Product: N[C@@H](S)C(=S)C[C@@]1(O)CCNO1
Barrier: 9 ± 1 kcal/mol
Reaction energy: -33 ± 1 kcal/mol

Reactant: C=C(S)C(N)S.OC1=CCNO1
Product: N[C@@H](S)C(=S)C[C@@H]1CNO[C@H]1O
Barrier: 30 ± 1 kcal/mol
Reaction energy: -32 ± 1 kcal/mol

Reactant: C=C(S)C(N)S.OC1=CCNO1
Product: N[C@@H](S)C(=S)C[C@H]1CNO[C@@H]1O
Barrier: 36 ± 1 kcal/mol
Reaction energy: -29 ± 1 kcal/mol

Reactant: C=C(S)C(N)S.OC1=CCNO1
Product: C=C(S)[C@@H](S)N[C@]1(O)CCNO1
Barrier: 54 ± 1 kcal/mol
Reaction energy: -26 ± 1 kcal/mol


Reactant: BrC1C[SiH2]S1.FC(=S)C1=CN1
Product: F/C(S[Si@@H]1C[C@@H](Br)S1)=C1/CN1
Barrier: 13 ± 1 kcal/mol
Reaction energy: -68 ± 1 kcal/mol

Reactant: BrC1C[SiH2]S1.FC(=S)C1=CN1
Product: FC(=S)[C@@]1([Si@H]2C[C@H](Br)S2)CN1
Barrier: 14 ± 1 kcal/mol
Reaction energy: -75 ± 1 kcal/mol

Reactant: BrC1C[SiH2]S1.FC(=S)C1=CN1
Product: F/C(S)=C1\N[C@@H]1[Si@@H]1C[C@@H](Br)S1
Barrier: 20 ± 1 kcal/mol
Reaction energy: -52 ± 1 kcal/mol

Reactant: BrC1C[SiH2]S1.FC(=S)C1=CN1
Product: F[C@@H](S[Si@@H]1C[C@H](Br)S1)C1=CN1
Barrier: 25 ± 1 kcal/mol
Reaction energy: -39 ± 1 kcal/mol

Reactant: BrC1C[SiH2]S1.FC(=S)C1=CN1
Product: F/C(S)=C1\N[C@@H]1[C@@H]1[SiH2]S[C@@H]1Br
Barrier: 38 ± 1 kcal/mol
Reaction energy: -43 ± 1 kcal/mol


Reactant: C#CC#CC(C)C(=O)N(C)S
Product: C#CC#CC(C)C=O.CN=S
Barrier: 86 ± 1 kcal/mol
Reaction energy: 49 ± 2 kcal/mol


Reactant: C=CC(C)(S)OC#N
Product: C/C(S)=C\CN=C=O
Barrier: 15 ± 1 kcal/mol
Reaction energy: -24 ± 1 kcal/mol

Reactant: C=CC(C)(S)OC#N
Product: C=CC(C)=S.N=C=O
Barrier: 19 ± 1 kcal/mol
Reaction energy: -14 ± 1 kcal/mol

Reactant: C=CC(C)(S)OC#N
Product: C=CC(=C)S.N=C=O
Barrier: 26 ± 1 kcal/mol
Reaction energy: -9 ± 1 kcal/mol

Reactant: C=CC(C)(S)OC#N
Product: C=C=C(C)S.N=C=O
Barrier: 36 ± 1 kcal/mol
Reaction energy: 3 ± 1 kcal/mol


Reactant: N[SiH2][C@@]1(N)OCC[C@H]1O
Product: N=C([SiH2]N)C(O)CCO
Barrier: 52 ± 1 kcal/mol
Reaction energy: 5 ± 1 kcal/mol

Reactant: N[SiH2][C@@]1(N)OCC[C@H]1O
Product: CCOC(N)(C=O)[SiH2]N
Barrier: 90 ± 1 kcal/mol
Reaction energy: 10 ± 1 kcal/mol

Reactant: N[SiH2][C@@]1(N)OCC[C@H]1O
Product: N=C(OCCCO)[SiH2]N
Barrier: 90 ± 1 kcal/mol
Reaction energy: 6 ± 1 kcal/mol